Loss of ketene, calculated (gas phase, no zero-point energy; products apart; closed-shell steps only; from a machine-learned potential)

(barrier, reaction energy; eV)
C=CC(O)C(=C)O | C/C=C/O.C=C=O | 1.93 ± 0.01 | 0.57 ± 0.01
C=CC(O)C(=C)O | C/C=C\O.C=C=O | 1.93 ± 0.01 | 0.56 ± 0.01
C=C(F)OC(C)CN | C=C=O.CC(F)CN | 2.82 ± 0.02 | 0.34 ± 0.02
C=C(O)N=C=C(C)F | C=C=O.CC(F)C#N | 1.27 ± 0.02 | -0.66 ± 0.02
C#COCC(S)C#N | C=C(S)C#N.C=C=O | 1.43 ± 0.02 | -0.93 ± 0.02
C=C(O)N=C=C(C)F | C=C=O.CC(F)=C=N | 2.03 ± 0.03 | 0.65 ± 0.02